Easiest reactions found, calculated (gas phase, no zero-point energy; products apart; closed-shell steps only; machine-learned potential, ±0.4 kcal/mol)

CBS(C)(=O)=O

| product | reaction energy (kcal/mol) | barrier (kcal/mol) |
|---|---|---|
| CBCS(=O)O | -0.4 | 58.7 |
| CB=S(C)(=O)O | +66.5 | 71.5 |

CS(=O)(=O)BCCC#N

| product | reaction energy (kcal/mol) | barrier (kcal/mol) |
|---|---|---|
| CBCCC#N.O=S=O | -6.0 | 21.4 |